Isomers, calculated energies in kcal/mol (electronic energies, gas phase; best shapes found; ±0.7 kcal/mol)

isomer,energy
CP1NCNSC1(C)CN,0.0
C=NSC(C)(CN)P(C)N,13.4
CP1NC[NH+]([S-])C1(C)CN,15.4
C=PNCNSC(C)CN,23.5